Isomers, calculated energies in kcal/mol (gas phase, electronic energies; best shapes found; ±0.7 kcal/mol)

C=C1CCOC2CN=C1C2  0.0
C=C=C=NCC1CCCO1  22.5
C=C[C]/N=C\C1CCCO1  29.2
C=C=C=NC/C=C/CCO  34.9